Loss of ethylene, calculated barrier and reaction energy (gas phase, no zero-point energy; products apart; closed-shell steps only; from a machine-learned potential)

barrier, reaction energy in kcal/mol
C=C(OC)C1C=C1OCC>>C=C.C=C(OC)C1CC1=O  47.5 ± 0.4  -1.9 ± 0.4
CCC1CCC=C=N1>>C1=CN=CCC1.C=C  50.0 ± 0.6  -8.4 ± 0.6
CCC1(C)CC=C1Br>>C=C.CC1=C(Br)CC1  57.9 ± 0.6  26.6 ± 0.6
CCC#CC(O)CC>>C=C.CCC=C=CO  59.5 ± 0.3  28.2 ± 0.3
CCC(SF)/C(C)=N/N>>C/C(=C\SF)NN.C=C  61.5 ± 0.7  30.6 ± 0.6
CCOC(F)(F)C(=S)Br>>C=C.OC(F)(F)C(=S)Br  63.7 ± 0.6  16.9 ± 0.6
CCOC[SiH](C=N)CC>>C=C.CC[SiH](C=N)CO  71.2 ± 0.6  16.3 ± 0.6
C#CN(CC)COCC>>C#CN(CC)CO.C=C  73.1 ± 0.6  17.4 ± 0.6
CCSCC(=O)COC#N>>C=C.N#COCC(=O)CS  79.2 ± 0.7  27.8 ± 0.7
CC/N=C(\Br)C(C)F>>C=C.CC(F)C(=N)Br  79.3 ± 0.6  24.0 ± 0.6